Calculated reactions, lowest barriers found (electronic energies, gas phase; products apart)

product, barrier, reaction energy (kcal/mol)

Reactions of C#CCCC(C)OC(=O)CS
C#CCC[C@H](C)O[C@@]1(O)CS1	36.5 ± 0.8	+25.4 ± 0.8
C[C@H]1CC=C=C[C@@](O)(CS)O1	58.2 ± 0.8	+18.5 ± 0.8
C#CCCC(C)O.O=C=CS	74.0 ± 0.8	+39.1 ± 0.8
C=C1CCC(OC(=O)CS)C1	83.8 ± 2.1	-27.1 ± 0.8